NCC1CO1 with 6 partners: lowest computed barriers found (electronic energies, gas phase; relative to separate molecules; products in contact)

| partner | products | barrier (kcal/mol) | reaction energy (kcal/mol) |
|---|---|---|---|
| nitric acid | O=[N+]([O-])[O-].OCC1C[NH2+]1 | 22.9 ± 0.6 | 9.8 ± 0.6 |
| methylenetrimethylphosphorane | CP(C)(C)(C)NCC1CO1 | 19.5 ± 0.7 | -7.7 ± 0.7 |
| formic acid | OC(O)NCC1CO1 | 34.1 ± 0.6 | -2.0 ± 0.6 |
| water | NCC(O)CO | 49.9 ± 0.4 | -27.0 ± 0.4 |
| acetic acid | CC(O)(O)NCC1CO1 | 37.0 ± 0.6 | 0.6 ± 0.6 |
| ozone | [NH2+]=CC1CO1.[O-]OO | 16.7 ± 2.1 | 3.7 ± 2.1 |